Isomers by computed energy, kcal/mol (gas phase, no zero-point energy; best shapes found)

| isomer | energy |
|---|---|
| O=NC(=O)C1CS1 | 0.0 |
| C1OC2=NOSC12 | 19.3 ± 2.1 |
| O=NSC1=CCO1 | 21.6 ± 2.1 |
| O=N[C@]12OC[C@H]1S2 | 25.8 ± 2.1 |
| O=NC1(S)C=CO1 | 26.7 ± 2.1 |
| [O-]/N=C1\OCC=[S+]1 | 28.5 ± 2.1 |